Lowest calculated barriers found (electronic energies, gas phase; reactants and products apart; closed-shell steps only)

product, reaction energy, barrier (kcal/mol)

CN(N)C(Cl)N(C)C#N
CN=C=NC(Cl)N(C)N	+7.6 ± 0.6	47.5 ± 0.6
CN1NC(=N)N(C)C1Cl	-18.4 ± 0.6	59.4 ± 0.6
CCl.CN(N)/C=N/C#N	+2.2 ± 0.6	63.6 ± 0.6
CN(N)[C]N(C)C#N.Cl	+35.6 ± 0.7	64.7 ± 0.6
CN1[C]NNN(C)C1Cl	+31.5 ± 0.7	74.0 ± 0.7
C=NC(Cl)N(C)C#N.N	-5.0 ± 0.6	76.8 ± 0.6
CN1C(=N)CN(N)C1Cl	-19.1 ± 0.6	95.2 ± 0.6

COc1ccc(CC(O)C#N)cc1
COc1ccc(/C=C/C#N)cc1.O	+6.7 ± 0.9	73.3 ± 0.9
COc1ccc(C)cc1.N#CC=O	+23.4 ± 0.9	95.0 ± 0.9

CC(=O)/C=C\c1ccccc1
CC1=CC=C2C=CC=CC2O1	+20.2 ± 0.5	31.4 ± 0.5
CC1=C[C@H]2[C@@H]3C=CC=C[C@@]32O1	+33.1 ± 0.5	61.0 ± 2.1
C=C(O)/C=C\c1ccccc1	+9.1 ± 0.5	66.5 ± 0.5
O=C1CC(c2ccccc2)C1	+3.6 ± 0.4	76.1 ± 0.5
CC(=O)/C=C\[C@]12C=C[C@@H]3[C@H]1[C@@H]32	+75.5 ± 0.5	104.8 ± 0.5

CC(O)(Br)C#N
Br.CC(=O)C#N	+9.4 ± 0.5	36.6 ± 0.4
Br.C=C(O)C#N	+17.4 ± 0.5	46.9 ± 0.4
CC(O)=C=NBr	+41.7 ± 0.4	52.6 ± 2.0
CC(=O)Br.[C-]#[NH+]	+20.3 ± 0.4	65.0 ± 0.4
C=C(Br)C#N.O	+15.9 ± 0.4	78.9 ± 0.4
C.N#CC(=O)Br	+14.4 ± 0.4	94.6 ± 0.4

C=C([C@H](C)OC)P1SC[C@@H]1C
C=CCS/P=C(\C)C(C)OC	+6.0 ± 0.8	45.9 ± 0.8
C=C(P=S)C(C)OC.C=CC	+18.7 ± 0.8	51.4 ± 2.1
CO[C@@H](C)/C(C)=P/[C@@H](C)C=S	+15.5 ± 0.8	54.9 ± 0.8
C/C=C\S/P=C(\C)C(C)OC	+2.5 ± 0.8	62.3 ± 2.2

CC(=O)/C=C\S.CNC
CNCC(S)/C=C(/C)O	-17.1 ± 0.6	56.9 ± 0.7
CNCC(C)(O)/C=C\S	-9.4 ± 0.6	77.0 ± 0.6

C[Si@]1(N)NC[C@]1(O)F
C[Si-]([NH3+])NCC(=O)F	+20.9 ± 0.6	36.3 ± 0.6
C[Si]1(N)NCC1=O.F	+8.4 ± 0.6	41.7 ± 0.6
C=C(O)F.C[Si](=N)N	+36.7 ± 0.6	63.0 ± 0.6

CC(C)([SiH3])S.O=C=NC1=CC1
CC(C)(S)[SiH2]C1C/C1=N/C=O	-32.3 ± 0.8	26.9 ± 0.8